Calculated reactions, lowest barriers found (electronic energies, gas phase; reactants and products apart; closed-shell steps only)

**CC(Br)C(F)F**
- C[C@@H](F)[C@@H](F)Br: barrier 62.2 ± 0.4 kcal/mol; ΔE +7.0 ± 0.4 kcal/mol
- Br.C=CC(F)F: barrier 62.7 ± 0.4 kcal/mol; ΔE +22.8 ± 0.4 kcal/mol  (loss of hydrogen bromide)
- Br.CC=C(F)F: barrier 70.7 ± 2.0 kcal/mol; ΔE +24.6 ± 0.5 kcal/mol  (loss of hydrogen bromide)
- C/C(Br)=C\F.F: barrier 72.0 ± 0.4 kcal/mol; ΔE +22.0 ± 0.4 kcal/mol  (loss of hydrogen fluoride)
- C/C(Br)=C/F.F: barrier 72.6 ± 0.4 kcal/mol; ΔE +22.0 ± 0.4 kcal/mol  (loss of hydrogen fluoride)
- FC(F)CCBr: barrier 76.9 ± 0.4 kcal/mol; ΔE -0.3 ± 0.4 kcal/mol
- CCC(F)(F)Br: barrier 78.9 ± 0.5 kcal/mol; ΔE -0.2 ± 0.4 kcal/mol
**C#CC(C)Br.CBC**
- CB(C)/C=C/C(C)Br: barrier 3.6 ± 0.6 kcal/mol; ΔE -52.5 ± 0.6 kcal/mol  (addition)
- C=C(B(C)C)C(C)Br: barrier 4.8 ± 0.6 kcal/mol; ΔE -49.9 ± 0.6 kcal/mol  (addition)
- CB/C(=C\C)C(C)Br: barrier 18.9 ± 0.6 kcal/mol; ΔE -40.9 ± 0.6 kcal/mol
- CB(C)C#CC(C)Br.[H][H]: barrier 21.0 ± 0.6 kcal/mol; ΔE -10.5 ± 0.6 kcal/mol
- C#CCC.CB(C)Br: barrier 44.4 ± 0.6 kcal/mol; ΔE -36.7 ± 0.6 kcal/mol
**C=CN(C)C.CC(O)Br**
- CC(Br)N(C)C.CC=O: barrier 10.4 ± 0.6 kcal/mol; ΔE -11.8 ± 0.6 kcal/mol
- CC(Br)OCCN(C)C: barrier 60.2 ± 0.6 kcal/mol; ΔE -10.1 ± 0.6 kcal/mol  (addition)
**BO.CC(=O)CCCBr**
- CC(CCCBr)OBO: barrier 18.7 ± 0.6 kcal/mol; ΔE -48.6 ± 0.6 kcal/mol  (addition)
**CC=C=C(Cl)CC(C)Br**
- C=CC#CCC(C)Br.Cl: barrier 51.6 ± 0.6 kcal/mol; ΔE +16.2 ± 0.6 kcal/mol  (loss of hydrogen chloride)
- Br.C=CCC(Cl)=C=CC: barrier 56.2 ± 0.6 kcal/mol; ΔE +24.5 ± 0.7 kcal/mol  (loss of hydrogen bromide)
- CC=C=C(Cl)CCCBr: barrier 71.8 ± 0.7 kcal/mol; ΔE +2.3 ± 0.6 kcal/mol
**C=CN(C)C.CC(=O)CCCBr**
- C=C(CCCBr)OCCN(C)C: barrier 54.1 ± 0.8 kcal/mol; ΔE +2.5 ± 0.8 kcal/mol  (addition)
- C/C(=C/CCBr)OCCN(C)C: barrier 55.0 ± 0.9 kcal/mol; ΔE +4.3 ± 0.8 kcal/mol  (addition)
**CC(C)C1(N(C)C)CC1**
- CCC(=C(C)C)N(C)C: barrier 66.1 ± 2.1 kcal/mol; ΔE -8.1 ± 0.6 kcal/mol
**OB(O)CC(Br)C(F)F**
- Br.OB(O)/C=C/C(F)F: barrier 58.6 ± 0.6 kcal/mol; ΔE +20.6 ± 0.7 kcal/mol  (loss of hydrogen bromide)
- Br.OB(O)CC=C(F)F: barrier 61.9 ± 0.6 kcal/mol; ΔE +26.9 ± 0.6 kcal/mol  (loss of hydrogen bromide)
- F.OB(O)C/C(Br)=C\F: barrier 72.0 ± 0.6 kcal/mol; ΔE +24.8 ± 0.6 kcal/mol  (loss of hydrogen fluoride)
- F.OB(O)C/C(Br)=C/F: barrier 72.4 ± 0.6 kcal/mol; ΔE +24.3 ± 0.6 kcal/mol  (loss of hydrogen fluoride)
- CC(Br)C(F)F.O=BO: barrier 74.0 ± 0.6 kcal/mol; ΔE +25.5 ± 0.6 kcal/mol
- OB(O)C[C@@H](F)[C@H](F)Br: barrier 105.9 ± 0.6 kcal/mol; ΔE +8.7 ± 0.6 kcal/mol